Easiest reactions found, calculated (electronic energies, gas phase; relative to separate molecules; closed-shell steps only; from a machine-learned potential, ±3 kJ/mol)

C1[C@H]2NN[C@@H]1O2.C=C(N)C=O

| product | barrier (kJ/mol) | reaction energy (kJ/mol) |
|---|---|---|
| N/C(=C/O)C[C@]12C[C@H](NN1)O2 | 250 | -63 |